[1,3] hydrogen shift, calculated barrier and reaction energy (gas phase, electronic energies; closed-shell steps only; ±0.6 kcal/mol)

barrier, reaction energy in kcal/mol
OC1(O)[NH+]=C1O[BH2-]C1(F)CS1 → OC1(O)N[C@H]1OB[C@]1(F)CS1: 21.1, -35.1
[BH3-]/[O+]=C(\Cl)CC(=O)OC → [BH3-]O/C(Cl)=C\C(O)=[O+]\C: 56.8, 3.9
BO/N=C/C(=O)C=C → BO/N=C/C(O)=C=C: 74.3, 20.7
C=C1C=CC(=[O+]C(C)=O)C=C1 → CC(=O)/[O+]=C1/C=C=C(C)C=C1: 77.1, 51.6
C=C=C(CC(C)C)NO → C=C/C(CC(C)C)=N/O: 46.5, -28.0
CCC/C(CC)=C(/N)NC → CCCC(CC)C(=N)NC: 56.5, -11.8